Isomers by computed energy, kJ/mol (electronic energies, gas phase; best shapes found; machine-learned potential, ±3 kJ/mol)

CC(=O)C/C=[O+]/[B-](F)(F)F < CC(=O)C(CF)OB(F)F < CC(=O)C1C[O+]1[B-](F)(F)F
0, 45, 88

C=C/N=C(/C=S)OCC < C/C=N/C(=C=S)OCC < C=CNC(=C=S)OCC
0, 37, 71

NC1(F)CC(=O)C=C1Cl < N/C(F)=C(Cl)\C=C/C=O < N[C@@]1(F)C(Cl)=C[C@H]2O[C@H]21 < N[C@]1(F)[C@H]2C=C[C@]1(Cl)O2
0, 115, 142, 213

COC1=C(CCl)CC(C)=C=C1 < C=C(C)C1=C(CCl)C(OC)=C1 < C[C@@H]1C[C@]2(CCl)C1=C[C@]21CO1 < COC1=CC2=C(C)CC12CCl < CO[C@@H]1C=C2C(C)=C[C@]21CCl
0, 46, 77, 91, 122

C[C@@H]1CC[SiH2][C@@](C)(CC#N)O1 < C[C@@H]1C[C@H]([SiH3])[C@@](C)(CC#N)O1 < C/C(CC#N)=C(/[SiH3])CC(C)O < C=C(CC#N)[C@@H]([SiH3])C[C@@H](C)O < C[C@@H]1C[C@H]([SiH3])[C@@](C)(C=C=N)O1 < C[C@@H]1C[C@@]2([SiH3])N[C]C[C@@]2(C)O1
0, 4, 65, 69, 123, 165

C[C@]1(O)CCCC[C@@H]1Cl < C[C@@]1(Cl)CCCC[C@H]1O < CCCCC(C)(Cl)C=O < CC(Cl)CCCCC=O < C=C(O)C(C)(Cl)CCC
0, 1, 64, 68, 83